Easiest reactions found, calculated (gas phase, electronic energies; relative to separate molecules)

**C=C(C(C)C)C1OC1=S**
* CC(C)C1=COC(=S)C1, barrier 199 ± 9 kJ/mol, energy change -129 ± 3 kJ/mol
* C=C(C(=O)C=S)C(C)C, barrier 206 ± 3 kJ/mol, energy change -67 ± 3 kJ/mol
* C=C(C(O)=C=S)C(C)C, barrier 275 ± 3 kJ/mol, energy change -11 ± 3 kJ/mol

**CPC(C)Cl.[OH+]=C1[BH-]2CC21**
* C/C=C(/O)BCPC(C)Cl, barrier 132 ± 3 kJ/mol, energy change -120 ± 3 kJ/mol

**N=N[C@]12C=C[C@H]1C2**
* N=NC1=CC=CC1, barrier 76 ± 9 kJ/mol, energy change -201 ± 2 kJ/mol